Computed reactions, easiest found (gas phase, electronic energies; relative to separate molecules; products apart, ions in contact; closed-shell steps only; from a machine-learned potential)

From NO.O=C(O)CCC(=O)F
- F.NOC(=O)CCC(=O)O: Ea = 36.6 ± 0.7 kcal/mol, ΔE = -8.4 ± 0.7 kcal/mol

From CN1C[C@H]2O[C@]21S
- CNCC1OC1=S: Ea = 33.3 ± 0.5 kcal/mol, ΔE = -12.6 ± 0.5 kcal/mol
- CN1CC1C(=O)S: Ea = 42.1 ± 0.5 kcal/mol, ΔE = -30.8 ± 0.5 kcal/mol
- CN1CCOC1=S: Ea = 55.6 ± 0.5 kcal/mol, ΔE = -54.3 ± 0.5 kcal/mol

From O=C(/C=C(\[O-])CC(F)(F)F)CCl
- O=C1CC1C(=O)CC(F)(F)F.[Cl-]: Ea = 48.2 ± 0.9 kcal/mol, ΔE = 17.4 ± 0.8 kcal/mol  (loss of chloride)
- CC(F)(F)F.O=C(C#C[O-])CCl: Ea = 65.0 ± 0.8 kcal/mol, ΔE = 24.2 ± 0.8 kcal/mol
- O=C(CCl)C/C([O-])=C\C(F)(F)F: Ea = 68.4 ± 0.8 kcal/mol, ΔE = 10.9 ± 0.8 kcal/mol  ([1,3] hydrogen shift)
- O=C(C/C([O-])=C\Cl)CC(F)(F)F: Ea = 72.6 ± 0.8 kcal/mol, ΔE = 17.4 ± 0.8 kcal/mol  ([1,3] hydrogen shift)
- F.O=C1CC(F)(F)C1/C([O-])=C\Cl: Ea = 88.4 ± 0.8 kcal/mol, ΔE = 30.8 ± 0.8 kcal/mol  (loss of hydrogen fluoride)
- O=C/C(CCl)=C(/[O-])CC(F)(F)F: Ea = 122.3 ± 1.0 kcal/mol, ΔE = -1.9 ± 0.8 kcal/mol

From C=C(C)CC(=O)F.CN(C)C
- C=C(C)CC(=O)N(C)C.CF: Ea = 71.2 ± 0.8 kcal/mol, ΔE = -1.4 ± 0.8 kcal/mol
- CCC(C)(CC(=O)F)N(C)C: Ea = 82.0 ± 0.8 kcal/mol, ΔE = -21.1 ± 0.8 kcal/mol
- C=C(C)CC(=O)CN(C)C.F: Ea = 82.9 ± 0.8 kcal/mol, ΔE = 4.3 ± 0.8 kcal/mol

From O=CC(O)Cl
- Cl.O=CC=O: Ea = 42.4 ± 0.3 kcal/mol, ΔE = 15.4 ± 0.3 kcal/mol  (loss of hydrogen chloride)
- O=C(Cl)CO: Ea = 47.9 ± 0.3 kcal/mol, ΔE = -7.8 ± 0.3 kcal/mol
- O[C@H]1O[C@@H]1Cl: Ea = 48.7 ± 0.3 kcal/mol, ΔE = 19.3 ± 0.3 kcal/mol
- O=CCl.[C-]#[O+].[H][H]: Ea = 64.8 ± 0.4 kcal/mol, ΔE = 22.5 ± 0.4 kcal/mol
- O/C=C(/O)Cl: Ea = 77.5 ± 0.4 kcal/mol, ΔE = 9.9 ± 0.4 kcal/mol  ([1,3] hydrogen shift)
- O=CC(=O)Cl.[H][H]: Ea = 94.5 ± 0.4 kcal/mol, ΔE = 25.5 ± 0.3 kcal/mol  (loss of hydrogen)

From C1=CCC=C1.O=CCC(=O)F
- O=CC[C@]1(F)O[C@H]2C=C[C@@H]1C2: Ea = 24.7 ± 0.8 kcal/mol, ΔE = -2.1 ± 0.8 kcal/mol  ([4+2] cycloaddition)
- O=C(F)CC(=O)C1C=CCC1: Ea = 34.5 ± 0.8 kcal/mol, ΔE = -25.7 ± 0.8 kcal/mol  (addition)
- O=CCC(O)(F)C1C=CC=C1: Ea = 36.9 ± 0.8 kcal/mol, ΔE = -9.0 ± 0.8 kcal/mol  (addition)
- O=C[C@H](C(=O)F)[C@H]1C=CCC1: Ea = 39.1 ± 0.8 kcal/mol, ΔE = -19.7 ± 0.8 kcal/mol  (addition)

From N#CC1C=CN(O)N1
- N#CC1C=CN=N1.O: Ea = 30.3 ± 0.6 kcal/mol, ΔE = -27.4 ± 0.6 kcal/mol  (loss of water)
- N#CC(N)/C=C\N=O: Ea = 40.8 ± 0.6 kcal/mol, ΔE = -2.2 ± 0.6 kcal/mol
- N#CC1C=C=NN1.O: Ea = 51.9 ± 2.1 kcal/mol, ΔE = 36.6 ± 0.6 kcal/mol  (loss of water)
- N#C[C@H]1C[C@H]2ON2N1: Ea = 68.1 ± 0.6 kcal/mol, ΔE = 2.4 ± 0.6 kcal/mol

From CC(=O)OCC(=O)F.CCO
- CCOC(=O)COC(C)=O.F: Ea = 27.9 ± 0.8 kcal/mol, ΔE = -11.0 ± 0.8 kcal/mol
- CCOC(O)(F)COC(C)=O: Ea = 38.1 ± 0.8 kcal/mol, ΔE = -8.2 ± 0.8 kcal/mol  (addition)
- CC(=O)OCC(=O)CCO.F: Ea = 72.3 ± 0.8 kcal/mol, ΔE = 1.2 ± 0.8 kcal/mol
- CC(=O)OCC(=O)O.CCF: Ea = 73.4 ± 0.8 kcal/mol, ΔE = -8.1 ± 0.8 kcal/mol